[4+2] cycloaddition: 25 computed examples (electronic energies, gas phase; relative to separate molecules; from a machine-learned potential)

barrier, reaction energy in kcal/mol
COC(=O)/C=C\F.c1ccoc1>>COC1=C[C@@H](F)[C@@H]2C=CO[C@@H]2O1  37.3 ± 0.8  -1.2 ± 0.8
COC(=O)/C=C/Oc1ccccc1.O=CO>>COC1=C[C@@H](Oc2ccccc2)O[C@H](O)O1  35.2 ± 0.6  +14.3 ± 0.7
C=CN(C)C.COC(=O)/C=C/Br>>COC1=C[C@@H](Br)C[C@H](N(C)C)O1  18.8 ± 0.8  -17.3 ± 0.8
C=CO.COC(=O)/C=C/[Si](C)(C)C>>COC1=C[C@@H]([Si](C)(C)C)C[C@H](O)O1  29.1 ± 0.9  -14.2 ± 0.9
C#[N+][O-].C=CC/C=C/C(=O)OC>>C=CCC1C=C(OC)OC=[N+]1[O-]  43.6 ± 0.8  -4.1 ± 0.8
C=CC(=O)OC.C=CC=C>>C=CC1(OC)CC=CCO1  41.9 ± 0.4  -0.7 ± 0.4
COC(=O)/C=C/Br.c1c[nH]cn1>>COC1=C[C@@H](Br)[C@@H]2NC=N[C@@H]2O1  33.8 ± 0.9  +5.7 ± 0.8
COC(=O)/C=C\Cl.Nc1ccccc1>>COC(=O)[C@@H]1[C@H]2C=C[C@](N)(C=C2)[C@@H]1Cl  32.9 ± 1.0  +2.1 ± 1.0
C=C1NCON1.N=C(S)/C=C/N>>N[C@@H]1C=C(S)NC[C@]12NCON2  28.1 ± 0.9  -27.4 ± 0.8
C=P.COC(=O)/C=C/C#N>>COC1=CC(C#N)PCO1  19.0 ± 0.7  -9.2 ± 0.7
C=COC.COC(=O)/C=C\C=O>>COC1=C[C@@H](C=O)C[C@@H](OC)O1  24.0 ± 0.5  -15.2 ± 0.5
C#C/C(O)=C/F.Cc1ncoc1C>>C[C@@]12C=C=C(O)[C@@H](F)[C@]1(C)N=CO2  32.0 ± 0.9  -11.0 ± 0.9
COC(=O)/C=C/C=O.Nc1ccccc1>>COC(=O)[C@@H]1[C@H]2C=C[C@](N)(C=C2)[C@H]1C=O  21.9 ± 1.1  +6.8 ± 1.1
COC(=O)/C=C/C#N.c1cc[nH]c1>>COC(=O)[C@@H]1C=C=N[C@H]2C=CN[C@H]21  45.1 ± 0.9  +36.6 ± 0.9
CO/C=C/C(=O)OC.c1ccncc1>>COC1=C[C@@H](OC)[C@@H]2C=CC=N[C@@H]2O1  54.8 ± 1.0  +26.0 ± 1.0
COC(=O)/C=C/C1CO1.c1c[nH]cn1>>COC(=O)[C@@H]1[C@@H]([C@H]2CO2)[C@@H]2C=N[C@H]1N2  22.1 ± 1.0  -3.8 ± 1.0
C#C/C=C/C(=O)OC.C1=CCC=C1>>COC(=O)[C@@H]1C=C=C[C@@H]2CC=C[C@@H]21  24.6 ± 0.5  -12.9 ± 0.5
C=P.COC(=O)/C=C/Oc1ccccc1>>COC(=O)/C=C/OC1=C[C@@H]2C=C[C@H]1CP2  21.6 ± 1.1  -7.3 ± 1.1
C=C(C)/C=N/Cl.C=C(CP)OC>>COC1(CP)CC(C)=CN(Cl)C1  33.1 ± 0.8  -25.0 ± 0.8
C/C=C/C(=O)OC.c1cc[nH]c1>>COC(=O)[C@@H]1[C@@H](C)[C@H]2C=C[C@@H]1N2  19.5 ± 0.8  -2.2 ± 0.8
C=CC(=C)OC.C=CC(=O)OC>>COC(=O)C1CCC=C(OC)C1  20.3 ± 0.5  -43.7 ± 0.5
C=C/C=C/C(=O)OC.C=CN(C)C>>C=C[C@@H]1C=C(OC)OC[C@@H]1N(C)C  46.6 ± 0.9  +2.2 ± 0.9
C1=CCC=C1.COC(=O)/C=C/C1CO1>>COC1=C[C@@H]([C@@H]2CO2)[C@@H]2CC=C[C@@H]2O1  29.8 ± 2.1  -4.8 ± 0.6
C1=CCC=C1.COC(=O)/C=C\SC>>COC(=O)[C@@H]1[C@H](SC)[C@@H]2C=C[C@H]1C2  22.9 ± 0.9  -23.2 ± 0.9
COC(=O)/C=C\Cl.Nc1ccccc1>>COC(=O)[C@@H]1[C@H]2C=C[C@H](C(N)=C2)[C@@H]1Cl  34.5 ± 1.0  -1.6 ± 1.0